Calculated relative energies of isomers, kcal/mol (gas phase, no zero-point energy; best shapes found; machine-learned potential, ±0.6 kcal/mol)

N#CCC/C=C/O < N=C1OC[C@@H]2C[C@H]12 < N#C[C@H]1C[C@H]1CO < C[C@H](C#N)[C@@H]1CO1 < N=C=CC/C=C\O < N=C=CC/C=C/O < N=C=C1CC1CO
0, 5, 8, 15, 27, 28, 45

CC#CC(C)CN=C=S < C=NC(=S)C(C)=C=CC < C#C/C(C)=C(/N=C)SC < CC#CC1(C)C(=S)N1C < C#[N+]/C([S-])=C(C)\C=C/C
0, 16, 27, 34, 41

OB1CCC(F)(Cl)C1 < FC1(Cl)CBOCC1 < C[C@H]1OBC[C@]1(F)Cl < OBC/C(F)=C\CCl < C=CC(F)(Cl)CBO < OBC[C@]1(F)C[C@H]1Cl < OBC[C@H]1C[C@]1(F)Cl
0, 14, 16, 26, 27, 39, 40

CN(O)CC(=S)CF < CN(O)C/C(S)=C\F ≈ CN(O)/C=C(/S)CF
0, 1, 1

O=C1CCCCC1O < OC1=C(O)CCCC1 < CCCCC(O)=C=O
0, 9, 38

CNCC1(N)CCC(C)=N1 < CN(C)C1(C)CCC(=N)N1 ≈ CCC1(C)NC(=N)CN1C ≈ CN1C[C@]2(N)CC[C@@]1(C)N2 < CN1CC(=N)CCC1(C)N < C=C1CCC(N)(CNC)N1
0, 2, 2, 2, 5, 10